Loss of methanol: 6 computed examples (gas phase, electronic energies; closed-shell steps only; ±0.7 kcal/mol)

barrier in kcal/mol
CO[C@](C)(SC)[C@@H]1C[SiH2][C@@H]1S>>C=C(SC)[C@@H]1C[SiH2][C@@H]1S.CO  63.3
COC(N)CP(C)N>>CO.CP(N)CC=N  52.7
COC(S)(NOC=N)N(C)C>>CN(C)C(=S)NOC=N.CO  36.6
CC[C@H](C)C[C@@](N)(O)OC>>CCC(C)CC(N)=O.CO  33.5
COC(S)(NOC=N)N(C)C>>CN(C)/C(S)=N/OC=N.CO  51.2
C=N[C@H](OC)[C@H](F)OC>>C=N/C(=C\F)OC.CO  82.8